Lowest calculated barriers found (electronic energies, gas phase; reactants and products apart; closed-shell steps only; machine-learned potential)

reactant: CCOC(=N)C#N
product: C=C.N#CC(N)=O
barrier: 48.0 ± 0.5 kcal/mol
reaction energy: 7.7 ± 0.5 kcal/mol

reactant: CCOC(=N)C#N
product: CCNC(=O)C#N
barrier: 54.5 ± 0.5 kcal/mol
reaction energy: -15.6 ± 0.5 kcal/mol

reactant: CCOC(=N)C#N
product: CCO.N#CC#N
barrier: 68.2 ± 0.5 kcal/mol
reaction energy: 19.1 ± 0.5 kcal/mol

reactant: CCOC(=N)C#N
product: CCOC#N.[C-]#[NH+]
barrier: 70.9 ± 0.5 kcal/mol
reaction energy: 39.9 ± 0.5 kcal/mol

reactant: CCOC(=N)C#N
product: CCOC1=NC1=N
barrier: 96.0 ± 0.5 kcal/mol
reaction energy: 40.7 ± 0.5 kcal/mol

reactant: CCOC(=N)C#N
product: CC1OC(=N)C1=N
barrier: 99.3 ± 0.5 kcal/mol
reaction energy: 11.3 ± 0.5 kcal/mol

reactant: CONC1C=C1CCl
product: C=C(/C=N/OC)CCl
barrier: 35.1 ± 0.6 kcal/mol
reaction energy: -46.5 ± 0.6 kcal/mol

reactant: CONC1C=C1CCl
product: CO/C=C(\C=N)CCl
barrier: 54.4 ± 0.6 kcal/mol
reaction energy: -72.0 ± 0.6 kcal/mol

reactant: C=C(O)C(C)(C)/C=C/C
product: C=C=O.CCC=C(C)C
barrier: 45.7 ± 0.4 kcal/mol
reaction energy: 16.2 ± 0.4 kcal/mol

reactant: C=C(O)C(C)(C)/C=C/C
product: C/C=C/C(C)(C)C(C)=O
barrier: 57.5 ± 0.4 kcal/mol
reaction energy: -11.6 ± 0.4 kcal/mol

reactant: C=C(O)C(C)(C)/C=C/C
product: C[C@@H]1C[C@]2(O)[C@H]1C2(C)C
barrier: 59.5 ± 0.4 kcal/mol
reaction energy: 14.9 ± 0.4 kcal/mol

reactant: C=C(O)C(C)(C)/C=C/C
product: C#CO.CCC=C(C)C
barrier: 83.3 ± 0.4 kcal/mol
reaction energy: 49.9 ± 0.4 kcal/mol

reactant: C=C(O)C(C)(C)/C=C/C
product: C/C=C/C(C)C.C=C=O
barrier: 91.6 ± 0.4 kcal/mol
reaction energy: 16.8 ± 0.4 kcal/mol

reactant: C=C(O)C(C)(C)/C=C/C
product: CCC1C=C(O)C1(C)C
barrier: 100.0 ± 0.4 kcal/mol
reaction energy: 5.4 ± 0.4 kcal/mol

reactant: C=C(O)C(C)(C)/C=C/C
product: CC1C=C(O)C(C)(C)C1
barrier: 103.1 ± 0.5 kcal/mol
reaction energy: -17.8 ± 0.4 kcal/mol

reactant: C/N=N/C=N/C(C)C=O
product: C/N=N/C1N=C(C)CO1
barrier: 52.5 ± 0.6 kcal/mol
reaction energy: -10.2 ± 0.6 kcal/mol

reactant: C/N=N/C=N/C(C)C=O
product: CNN=C=NC(C)C=O
barrier: 61.6 ± 0.6 kcal/mol
reaction energy: 3.5 ± 0.6 kcal/mol

reactant: C/N=N/C=N/C(C)C=O
product: C/C=N/C=N\N(C)C=O
barrier: 62.9 ± 0.6 kcal/mol
reaction energy: -17.2 ± 0.6 kcal/mol

reactant: C/N=N/C=N/C(C)C=O
product: C/C=N\C=N/N(C)C=O
barrier: 63.5 ± 0.7 kcal/mol
reaction energy: -14.2 ± 0.6 kcal/mol

reactant: C/N=N/C=N/C(C)C=O
product: C=NN/C=N/C(C)C=O
barrier: 66.4 ± 0.6 kcal/mol
reaction energy: -6.0 ± 0.6 kcal/mol

reactant: C/N=N/C=N/C(C)C=O
product: C/N=N/C=N/C(C)=C/O
barrier: 68.5 ± 0.6 kcal/mol
reaction energy: 2.1 ± 0.6 kcal/mol

reactant: C/N=N/C=N/C(C)C=O
product: C/C=N/C=N/N(C)C=O
barrier: 82.0 ± 0.6 kcal/mol
reaction energy: -15.2 ± 0.6 kcal/mol

reactant: O=C1PCC1Cl.O=NP1C=C1
product: O=NP1C[C@@H]1OC1=PC[C@H]1Cl
barrier: 26.9 ± 2.2 kcal/mol
reaction energy: -23.4 ± 2.1 kcal/mol

reactant: CN[C@@H](C)[C@@](C)(N)NC
product: CN.CNC(C)C(C)=N
barrier: 56.2 ± 0.6 kcal/mol
reaction energy: 14.6 ± 0.6 kcal/mol

reactant: CN[C@@H](C)[C@@](C)(N)NC
product: C/N=C(/C)C(C)NC.N
barrier: 59.1 ± 0.6 kcal/mol
reaction energy: 13.4 ± 0.6 kcal/mol

reactant: CN[C@@H](C)[C@@](C)(N)NC
product: C.CN/C(C)=C(/N)NC
barrier: 88.6 ± 0.6 kcal/mol
reaction energy: 15.2 ± 0.6 kcal/mol

reactant: BN(C)OC(C)C
product: BN(C)O.C=CC
barrier: 63.0 ± 0.5 kcal/mol
reaction energy: 19.9 ± 0.5 kcal/mol

reactant: BN(C)OC(C)C
product: CC1C[BH2-][NH+](C)O1
barrier: 66.8 ± 0.5 kcal/mol
reaction energy: 4.0 ± 0.5 kcal/mol

reactant: BN(C)OC(C)C
product: BN=C.CC(C)O
barrier: 67.8 ± 0.5 kcal/mol
reaction energy: -10.6 ± 0.5 kcal/mol

reactant: BN(C)OC(C)C
product: CNBOC(C)C
barrier: 82.7 ± 0.5 kcal/mol
reaction energy: -76.1 ± 0.5 kcal/mol

reactant: CC1OC(C)(C)C=CN1C
product: C/N=C/C=C(C)C.CC=O
barrier: 41.6 ± 0.7 kcal/mol
reaction energy: 20.1 ± 0.7 kcal/mol

reactant: CC1OC(C)(C)C=CN1C
product: CC(=O)N(C)CC=C(C)C
barrier: 81.9 ± 0.7 kcal/mol
reaction energy: -10.3 ± 0.7 kcal/mol